Loss of acetaldehyde, calculated (gas phase, electronic energies; products apart; closed-shell steps only)

barrier, reaction energy in kcal/mol
C/C=C(\Br)C(O)OCC → CC/C(Br)=C\O.CC=O: 51.2 ± 0.6, +11.7 ± 0.6
CC(=O)N(N)C1=CC1 → CC=O.NN=C1C=C1: 76.5 ± 0.6, +38.0 ± 0.6
CCOC(C)(O)C=N → C/C(O)=C/N.CC=O: 50.5 ± 0.6, +10.6 ± 0.6
CC(O)N1OCCC(Br)=C1N → CC=O.NC1=NOCCC1Br: 33.2 ± 0.8, +3.4 ± 0.8
C/C=C\[C@@H](Cl)[C@@H](C)O → CC/C=C/Cl.CC=O: 50.6 ± 0.6, +17.7 ± 0.6
COC(=O)NC(C)O → CC=O.COC(N)=O: 59.6 ± 0.6, +15.4 ± 0.6
C=C[C@@H](CS)[C@H](C)O → C/C=C/CS.CC=O: 44.7 ± 0.6, +12.2 ± 0.6
CC(=O)C(F)(S)C#CF → CC=O.FC#CC(F)=S: 74.5 ± 0.6, +17.5 ± 0.6
CC(O)N=C=C=C=O → CC=O.N=C=C=C=O: 47.6 ± 0.6, +12.7 ± 0.6
C[C@@H](O)[C@]1(Cl)ON1C → C/N=C(/O)Cl.CC=O: 37.7 ± 2.1, -35.1 ± 0.6